Computed reactions, easiest found (electronic energies, gas phase; products apart; ±0.6 kcal/mol)

**C=CC(COC)SC#N**
  COC/C=C/CN=C=S   ΔE -2.2 kcal/mol   activation energy 25.9 kcal/mol  ([3,3] sigmatropic shift)
  C=C/C=C\OC.N=C=S   ΔE 10.7 kcal/mol   activation energy 45.4 kcal/mol
  C=C=CCOC.N=C=S   ΔE 28.2 kcal/mol   activation energy 56.2 kcal/mol